Lowest calculated barriers found (gas phase, no zero-point energy; closed-shell steps only; ±0.8 kcal/mol)

From C[C@]12BNC[C@H](N)[C@H]1CC=N2

| product | barrier (kcal/mol) | reaction energy (kcal/mol) |
|---|---|---|
| C/C1=N/C/C=C\C(N)CNB1 | 102.7 | 27.7 |
| CNB[C@]1(C)N=CC[C@@H]1C=N | 105.0 | 15.8 |
| CC1(BNCC=N)CCC=N1 | 106.5 | 15.2 |
| C=NB[C@]1(C)N=CC[C@@H]1CN | 115.1 | 30.6 |